Calculated reactions, lowest barriers found (gas phase, electronic energies; reactants and products apart; closed-shell steps only)

**C/C(F)=C1/NO1.CC/C(O)=C\O**
- CCC(=O)[C@@H](O)[C@](C)(F)C(N)=O: ΔE = -122.6 ± 0.8 kcal/mol; activation energy 5.3 ± 2.2 kcal/mol
- CCC(=O)[C@@H](O)[C@](C)(F)[C@H]1NO1: ΔE = -54.0 ± 0.8 kcal/mol; activation energy 27.3 ± 0.8 kcal/mol  (addition)

---

**CC1=CCN1C#N**
- C=C/C(C)=N/C#N: ΔE = -20.3 ± 0.5 kcal/mol; activation energy 27.1 ± 0.5 kcal/mol  (ring opening)
- C=C/C(C)=N\C#N: ΔE = -19.8 ± 0.5 kcal/mol; activation energy 37.9 ± 0.5 kcal/mol  (ring opening)
- C=C=CCN=C=N: ΔE = 9.1 ± 0.5 kcal/mol; activation energy 56.3 ± 0.5 kcal/mol

---

**C=C(BC)NO.CSC1=N[SiH2]1**
- C=C(BC)N(O)[SiH2]/N=C/SC: ΔE = -55.0 ± 0.8 kcal/mol; activation energy 8.6 ± 0.8 kcal/mol
- CB/C(CC1(SC)N[SiH2]1)=N/O: ΔE = -28.0 ± 0.8 kcal/mol; activation energy 23.4 ± 0.8 kcal/mol  (addition)
- CSC1=[N+]([BH-](C)/C(C)=N\O)[SiH2]1: ΔE = -35.7 ± 0.8 kcal/mol; activation energy 56.3 ± 0.8 kcal/mol  (addition)

---

**N=C(Cl)OCBr**
- Cl.N#COCBr: ΔE = 21.6 ± 0.4 kcal/mol; activation energy 50.2 ± 0.4 kcal/mol  (loss of hydrogen chloride)
- O=C(Cl)NCBr: ΔE = -22.8 ± 0.4 kcal/mol; activation energy 59.3 ± 0.4 kcal/mol  ([1,3] shift of a group)
- C=O.N=C(Cl)Br: ΔE = 24.1 ± 0.4 kcal/mol; activation energy 62.6 ± 0.4 kcal/mol  (loss of formaldehyde)
- N#CCl.OCBr: ΔE = 19.1 ± 0.4 kcal/mol; activation energy 71.0 ± 0.4 kcal/mol
- N[C]Cl.O=CBr: ΔE = 38.9 ± 0.4 kcal/mol; activation energy 83.1 ± 0.5 kcal/mol

---

**C#CC(O)OC.S=C/C=C\Cl**
- COC(O)=C=CC(C=S)CCl: ΔE = -24.3 ± 0.8 kcal/mol; activation energy 40.6 ± 0.8 kcal/mol  (addition)
- C#C[C@@H](O)OC[C@H](Cl)/C=C\S: ΔE = -21.6 ± 0.8 kcal/mol; activation energy 52.6 ± 0.8 kcal/mol  (addition)

---

**NCOCON**
- C=N.NOCO: ΔE = 17.3 ± 0.4 kcal/mol; activation energy 58.0 ± 0.4 kcal/mol
- CN.NOC=O: ΔE = -2.9 ± 0.4 kcal/mol; activation energy 65.2 ± 0.5 kcal/mol  (loss of methylamine)

---

**C=C1NSC(=O)O1**
- N=C1CSC(=O)O1: ΔE = -24.1 ± 0.5 kcal/mol; activation energy 49.6 ± 2.1 kcal/mol  ([1,3] shift of a group)
- O=C1CN1.O=C=S: ΔE = 9.7 ± 0.5 kcal/mol; activation energy 53.0 ± 2.1 kcal/mol
- Cc1nsc(=O)o1: ΔE = -24.7 ± 0.5 kcal/mol; activation energy 55.4 ± 0.5 kcal/mol  ([1,3] hydrogen shift)
- O=C1CC(=O)SN1: ΔE = -19.8 ± 0.5 kcal/mol; activation energy 65.0 ± 0.5 kcal/mol  ([1,3] shift of a group)

---

**C[Si](C)(C)C=O.O=C1CCCO1**
- C[Si](C)(C)C(O)OC1=CCCO1: ΔE = 10.7 ± 0.8 kcal/mol; activation energy 34.2 ± 0.8 kcal/mol  (addition)
- C=CCC(=O)OC(O)[Si](C)(C)C: ΔE = -4.9 ± 0.8 kcal/mol; activation energy 69.1 ± 0.8 kcal/mol
- C[Si](C)(C)[C@@H](O)[C@@H]1CCC(=O)O1: ΔE = -21.5 ± 0.8 kcal/mol; activation energy 76.1 ± 0.8 kcal/mol  (addition)
- C[Si](C)(C)OC(=O)CCCC=O: ΔE = -53.9 ± 0.8 kcal/mol; activation energy 77.7 ± 2.2 kcal/mol